Addition, calculated barrier and reaction energy (gas phase, electronic energies; relative to separate molecules; closed-shell steps only; machine-learned potential)

(barrier, reaction energy; kcal/mol)
FC1=N[C]CC1.OC#CC=S>>O=C=C=CSC1(F)CC[C]N1  -11.1 ± 2.1  -63.5 ± 2.1
C=NC=C=CO.OC1CBPC1>>O/C=C\C=N/CP1BCC(O)C1  14.5 ± 0.8  -43.4 ± 0.8
COC1=C(N)OO1.FC/C=N\C=S>>COC1(SC/N=C\CF)OOC1=N  16.0 ± 0.9  -31.7 ± 0.9
C#CC(P)CC.N#COC1OP1>>C=C([C@H](P)CC)P1O[C@@H]1OC#N  20.7 ± 0.8  -43.6 ± 0.9
C/C=C\N.C=NC(=O)CC>>C=N[C@](O)(CC)[C@H](C)C=N  32.4 ± 0.7  -10.6 ± 0.7
C=CCCOC.N/C(=C/F)CS>>COCCCCC(F)/C(N)=C/S  33.2 ± 0.8  -33.0 ± 0.8
C=C1CSN1C.NC1CN=CN1>>CN1SC=C1C[C@H]1NC[C@@H](N)N1  36.4 ± 0.9  -11.1 ± 0.8
C/C=C\N.C=NC(=O)CC>>C=C[C@H](N)[C@](O)(CC)N=C  38.3 ± 0.7  -6.2 ± 0.7
C/C=C/C(=O)P.SCCS>>CC(CC(=O)P)SCCS  40.1 ± 0.7  -20.6 ± 0.7
C=NCSCN.NCC(=S)OCl>>NCSCNCNCC(=S)OCl  46.8 ± 0.8  -18.3 ± 0.8
O=C=CSC=S.OC(P)=C=CS>>O=C(CSC=S)PC(O)=C=CS  47.5 ± 0.8  -29.5 ± 0.9
C/N=C/C(O)S.N#C/C=N\C=O>>N#C[C@H](C/N=C/[C@@H](O)S)/N=C\O  47.8 ± 0.8  -23.1 ± 0.8
CC(C)(C)CF.O=CC1=C(Br)C1>>CC(C)(C)[C@H](F)[C@]1(Br)C/C1=C/O  54.7 ± 0.8  -33.7 ± 0.8
CC(P)CF.CNSCC=O>>CNSC[C@H](O)[C@](C)(P)CF  79.9 ± 0.8  -13.7 ± 0.8
C=C(N)NCF.OC=C1CCC1>>[NH3+][C-](CC1CC(=CO)C1)NCF  84.4 ± 0.8  35.0 ± 0.8